Computed reactions, easiest found (electronic energies, gas phase; products apart; ±0.7 kcal/mol)

# NC(=O)[C@@]1(F)C(=O)[C@H]2C[C@H]21

| product | reaction energy (kcal/mol) | barrier (kcal/mol) |
|---|---|---|
| NC(=O)/C(F)=C\CC=C=O | -6.1 | 34.1 |
| N=C(O)[C@@]1(F)C(=O)[C@H]2C[C@H]21 | +13.3 | 47.8 |
| NC(=O)[C@@]1(F)C(O)=C2C[C@H]21 | +51.7 | 80.3 |
| NC(=O)C1(F)CC=CC1=O | -31.9 | 84.8 |
| N=C=O.O=C1[C@@H](F)[C@@H]2C[C@H]12 | +18.5 | 91.2 |